Calculated relative energies of isomers, kcal/mol (gas phase, no zero-point energy; best shapes found; from a machine-learned potential, ±0.5 kcal/mol)

isomer,energy
CCN(C)[N+](=O)[O-],0.0
CCO/[N+]([O-])=N/C,11.7
CC/N=[N+](\[O-])OC,13.0

isomer,energy
N=C(OC#CP)C(=O)/C=C\N,0.0
N=C[C@@H]1C(=O)[C@@]1(N)OC#CP,46.7
N=c1oc2oc1=CC(N)C=2P,48.8

isomer,energy
C=CCCC[S-],0.0
[S-]CC1CCC1,3.6
[CH2-]C1CCSC1,34.3
S[CH-]C1CCC1,43.4
[CH2-]CC1CSC1,53.8

isomer,energy
C=CC(C)(C(=C)S)C(C)=C=S,0.0
C=C(S)/C(C)=C/CSC#CC,6.9
CC#CSCC1CC(S)=C1C,11.1

isomer,energy
C=NC1(Cl)CCC(C)=CC1=S,0.0
C=NC1(Cl)CCC(C)=C=C1S,46.1
CC1=CCC2(Cl)C(S)=C1N2C,62.5

isomer,energy
C=C=C1C=C(Br)C(=O)CO1,0.0
C=C=C=C=C(Br)C(=O)CO,26.9
C=C=C=CC1(Br)OCC1=O,30.1
Br[C@@]12OC[C@@]13OCC#C[C@@H]23,79.0

isomer,energy
CC(Br)(Br)C1=NOCNC1,0.0
CN/C=C(\N=O)C(C)(Br)Br,15.7
C=NCC(N=O)C(C)(Br)Br,29.4

isomer,energy
C/C(N)=N/C(=N)O,0.0
CC1NOC(=N)N1,47.8
CC(NO)NC#N,57.8
CC(N=C=N)NO,63.0
CC(/N=C/[NH-])[NH+]=O,104.7

isomer,energy
NC/C=C(\F)C(O)=S,0.0
N[C@@H]1C[C@]1(F)C(O)=S,6.2
NCC1SC(O)=C1F,16.2
NCC(S)C(F)=C=O,21.3

isomer,energy
CC(C)(Br)CCl,0.0
C[C@H](Br)[C@@H](C)Cl,0.9
CCC(Cl)CBr,2.6
CCC(Br)CCl,2.8
CCC(C)(Cl)Br,3.1